Isomers by computed energy, eV (electronic energies, gas phase; best shapes found; ±0.02 eV)

CCC(=S)C(F)C=O  0.00
C/C=C(\S)C(F)C=O  0.03
C/C=C1\S[C@@H](O)[C@H]1F  0.10

CO[C@@H]1CPC[C@H]1C  0.00
C=PCC(C)COC  0.91
C=PCC(C)[CH-][OH+]C  4.43

CCCC=N  0.00
CC/C=C/N  0.08
CCC1CN1  0.68

CCC(CC)C(=O)S  0.00
CCC(CC)C(O)=S  0.06
CC[C@@H]1CC[C@]1(O)S  0.85